Computed barriers for different R in [R]CCCl with water (gas phase, no zero-point energy; reactants and products apart; closed-shell steps only; lowest routes found)

R = aminomethyl: NCCCCl.O → Cl.NCCCO

R,barrier / eV,reaction energy / eV
aminomethyl,2.31 ± 0.02,+0.21 ± 0.02
methyl,2.45 ± 0.02,+0.33 ± 0.02
H,2.46 ± 0.01,+0.32 ± 0.01
methoxycarbonyl,2.54 ± 0.03,+0.18 ± 0.02
vinyl,2.54 ± 0.02,+0.26 ± 0.02